Dissociation, calculated reaction energy and barrier (gas phase, no zero-point energy; products in contact; machine-learned potential)

(reaction energy, barrier; eV)
CCC(O)(Cl)N=C(N)N>>CC/C(O)=N/C(N)=[NH2+].[Cl-]  -0.28 ± 0.03  0.10 ± 0.03
O=[N+]([O-])C(Cl)C[O-]>>C=O.[O-][N+]([O-])=CCl  0.08 ± 0.02  0.23 ± 0.02
COC(=O)C(Cl)C[O-]>>C=O.CO/C([O-])=C/Cl  0.37 ± 0.02  0.39 ± 0.02
O=CC(Cl)C[O-]>>C=O.[O-]/C=C\Cl  0.24 ± 0.02  0.41 ± 0.02
N#Cc1ccc(C(Cl)C[O-])cc1>>C=O.N#Cc1ccc([CH-]Cl)cc1  0.40 ± 0.04  0.48 ± 0.04
O=C(Br)SC1(NO)CCO1>>O/[NH+]=C1\CCO1.O=C([S-])Br  0.61 ± 0.03  0.66 ± 0.03